Calculated reactions, lowest barriers found (electronic energies, gas phase; reactants and products apart; closed-shell steps only)

# CCN(N)C1=NC1

| product | barrier (kcal/mol) | reaction energy (kcal/mol) |
|---|---|---|
| C=C.N/N=C1\CN1 | 57.6 ± 0.5 | 26.9 ± 0.5 |
| C=C.N/N=C1/CN1 | 59.0 ± 0.5 | 24.9 ± 0.5 |
| CCN([NH-])C#[N+]C | 69.5 ± 0.5 | 19.9 ± 0.5 |
| CC/N=C1C=N/1.N | 69.6 ± 2.1 | 6.1 ± 0.5 |

* * *

# CC(=O)OC(=O)CS(C)(=O)=O.Cl

| product | barrier (kcal/mol) | reaction energy (kcal/mol) |
|---|---|---|
| CC(=O)OC(O)(Cl)CS(C)(=O)=O | 35.6 ± 0.9 | -5.1 ± 0.8 |

* * *

# C1=C(N2CN2)C1.CC1=C(N)CS1

| product | barrier (kcal/mol) | reaction energy (kcal/mol) |
|---|---|---|
| CC1(C2(N3CN3)CC2)SCC1=N | 20.7 ± 0.8 | -58.6 ± 0.8 |

* * *

# C=NCN(C)C(=C)C(C)(O)Cl

| product | barrier (kcal/mol) | reaction energy (kcal/mol) |
|---|---|---|
| C=NCN(C)C(=C)C(C)=O.Cl | 30.7 ± 0.8 | 6.9 ± 0.8 |
| C=NCC/C(=N/C)C(C)(O)Cl | 31.0 ± 0.8 | -8.0 ± 0.8 |
| C=NCN(C)C(=C)C(=C)Cl.O | 84.2 ± 0.8 | 17.7 ± 0.8 |
| C=C(N1CCNC1)C(C)(O)Cl | 97.2 ± 0.8 | -13.4 ± 0.8 |
| C.C=NCN(C)C(=C)C(=O)Cl | 100.4 ± 0.8 | 6.0 ± 0.8 |